Easiest computed reactions found for CC#CCC(=O)SC, by partner (gas phase, no zero-point energy; reactants and products apart; from a machine-learned potential, ±0.8 kcal/mol)

barrier and reaction energy in kcal/mol
phosphaethene → CPC(C)=C=CC(=O)SC   14.5   -32.9
hydrogen bromide → CC#CCC(=O)Br.CS   24.4   7.3
methyl vinyl ether → COC(C)C(C)=C=CC(=O)SC   34.4   -25.2
ammonia → CC#CCC(N)=O.CS   35.1   -3.6
pyridine → CSC(=O)CC1=C(C)[C@H]2C=C[C@@H]1N=C2   35.9   -13.7
1,3-butadiene → C=CC(C)O/C(=C\C#CC)SC   36.6   2.0
aniline → CSC(=O)CC1=C(C)[C@@H]2C=C[C@@]1(N)C=C2   38.4   -3.7
methanethiol → CC#CCC(O)(SC)SC   40.3   -2.4
ethanol → CC#CCC(O)(OCC)SC   40.4   -2.9
boron trifluoride → CC=C=C/C(O[B-](F)(F)F)=[S+]/C   53.9   -11.1